Isomers, calculated energies in kcal/mol (electronic energies, gas phase; best shapes found; from a machine-learned potential, ±0.5 kcal/mol)

CC1(F)CN(O)C1=O < CC1(F)C[N+]([O-])=C1O < CC1(F)C[NH+]([O-])C1=O
0, 13, 30

---

O=CC(=S)C(=O)Br < [O-]/C(Br)=C1/C2O[S+]12 < [O-]/C=C1\[S+]2OC12Br
0, 17, 27

---

CC(C)(CBr)SN ≈ CC(C)(Br)CSN < CCC(C)(Br)SN < CC1(C)C[NH+]([H-]Br)S1
0, 0, 1, 17

---

C/[O+]=C(/C)c1ccc(Cl)cc1 < C[C+](CO)c1ccc(Cl)cc1 ≈ CC(C=[OH+])c1ccc(Cl)cc1
0, 7, 7